Calculated reactions (gas phase, no zero-point energy; products apart; closed-shell steps only)

COC(=O)[C@@H:2]1[CH2:1][C@H:3]1c1ccc(C)cc1>>COC(=O)/[CH:2]=[C:3](/c1ccc(C)cc1)[CH3:1]
broken C1-C2, C3-H4; formed C1-H4
Ea = 67.2 ± 2.1 kcal/mol; ΔE = -7.1 ± 0.6 kcal/mol

CN(C)[C@@H:2]1[CH2:1][C@H:3]1CO>>CN(C)[CH2:2]/[CH:1]=[CH:3]/CO
broken C1-H4, C2-C3; formed C2-H4
Ea = 65.8 ± 0.6 kcal/mol; ΔE = -4.1 ± 0.6 kcal/mol

CN(C)[C@@H]1[CH2:1][C@H:2]1[CH2:3][OH:4]>>CN(C)C([CH3:1])[CH2:2][CH:3]=[O:4]
broken C1-C2, C3-H5, O4-H6; formed C1-H6, C2-H5
Ea = 75.4 ± 0.6 kcal/mol; ΔE = -15.4 ± 0.6 kcal/mol

CN(C)[C@@H:2]1[CH2:1][C@H:3]1CO>>CN(C)/[CH:2]=[C:3](\CO)[CH3:1]
broken C1-C2, C3-H4; formed C1-H4
Ea = 75.4 ± 2.1 kcal/mol; ΔE = -5.9 ± 0.6 kcal/mol

CN(C)[C@@H]1C[C@H:1]1[CH2:2][OH:3]>>CN(C)C1C[C:1]1=[CH2:2].[OH2:3]
broken C1-H4, C2-O3; formed O3-H4
Ea = 82.0 ± 0.6 kcal/mol; ΔE = +23.5 ± 0.6 kcal/mol

FC(F)[C@H]1[CH2:1][C@@H:2]1[SH:3]>>FC(F)C([CH3:1])[CH:2]=[S:3]
broken C1-C2, S3-H4; formed C1-H4
Ea = 62.3 ± 0.5 kcal/mol; ΔE = -7.3 ± 0.5 kcal/mol

FC(F)[C@@H:2]1C[C@H:1]1[SH:3]>>FC(F)[CH2:2]C[CH:1]=[S:3]
broken C1-C2, S3-H4; formed C2-H4
Ea = 63.0 ± 0.5 kcal/mol; ΔE = -7.2 ± 0.5 kcal/mol

FC(F)[C@H:3]1[CH2:1][C@@H:2]1S>>FC(F)/[C:3]([CH3:1])=[CH:2]\S
broken C1-C2, C3-H4; formed C1-H4
Ea = 72.3 ± 2.1 kcal/mol; ΔE = -7.1 ± 0.5 kcal/mol

FC(F)[C@H:2]1C[C@@H:1]1[SH:3]>>FC(F)[CH:2]1C[CH2:1][S:3]1
broken C1-C2, S3-H4; formed C1-H4, C2-S3
Ea = 72.5 ± 0.5 kcal/mol; ΔE = -7.8 ± 0.5 kcal/mol

F[CH:2]([C@H:1]1C[C@@H]1S)[F:3]>>F/[CH:2]=[C:1]1\CC1S.[FH:3]
broken C1-H4, C2-F3; formed F3-H4
Ea = 77.5 ± 0.5 kcal/mol; ΔE = +33.0 ± 0.5 kcal/mol

F[CH:3]([C@@H:2]1[C@@H](S)[CH2:1]1)[F:4]>>F/[CH:3]=[CH:2]\C(S)[CH2:1][F:4]
broken C1-C2, C3-F4; formed C1-F4
Ea = 80.5 ± 0.5 kcal/mol; ΔE = +3.5 ± 0.5 kcal/mol

FC(F)(F)[CH:2]1[CH2:1][CH2:3]1>>FC(F)(F)/[CH:2]=[CH:1]/[CH3:3]
broken C1-H4, C2-C3; formed C3-H4
Ea = 71.2 ± 2.1 kcal/mol; ΔE = -5.5 ± 0.5 kcal/mol

FC(F)(F)[CH:2]1[CH2:1][CH2:3]1>>FC(F)(F)[CH2:2][CH:1]=[CH2:3]
broken C1-H4, C2-C3; formed C2-H4
Ea = 72.5 ± 0.5 kcal/mol; ΔE = -5.3 ± 0.5 kcal/mol

F[C:2](F)([CH:1]1CC1)[F:3]>>F[C:2](F)=[C:1]1CC1.[FH:3]
broken C1-H4, C2-F3; formed F3-H4
Ea = 83.0 ± 0.5 kcal/mol; ΔE = +43.6 ± 0.5 kcal/mol

F[C:2](F)(C1C[CH2:1]1)[F:3]>>F[C:2]1(F)[C@H]2C[C@H:1]21.[FH:3]
broken C1-H4, C2-F3; formed C1-C2, F3-H4
Ea = 87.5 ± 0.5 kcal/mol; ΔE = +46.0 ± 0.5 kcal/mol

F[C:3](F)([CH:2]1C[CH2:1]1)[F:4]>>F[C:3](F)=[CH:2]C[CH2:1][F:4]
broken C1-C2, C3-F4; formed C1-F4
Ea = 88.5 ± 0.5 kcal/mol; ΔE = +12.9 ± 0.5 kcal/mol